Computed activation energies (gas phase, no zero-point energy)

reaction, barrier (kcal/mol)
C[C@@H]1CN[C@@]2(C)S[C@H]2O1>>C=C1NC[C@@H](C)O[C@@H]1S  33.0 ± 0.6
C[C@@H]1CN[C@@]2(C)S[C@H]2O1>>C[C@@H]1CN[C@@H](C)C(=S)O1  35.7 ± 0.6
C[C@@H]1CN[C@@]2(C)S[C@H]2O1>>CC1=C(S)OC(C)CN1  39.7 ± 0.6
C[C@@H]1CN[C@@]2(C)S[C@H]2O1>>CC(=S)[C@@H]1NC[C@@H](C)O1  43.2 ± 0.6
C[C@@H]1CN[C@@]2(C)S[C@H]2O1>>CC1=NC[C@@H](C)O[C@@H]1S  50.2 ± 0.6
C[C@@H]1CN[C@@]2(C)S[C@H]2O1>>C[C@@H]1CN[C@](C)(C=O)S1  60.9 ± 0.7
C[C@@H]1CN[C@@]2(C)S[C@H]2O1>>[CH]S/C(C)=N/CC(C)O  95.3 ± 0.7
NC1=C(Cl)SN1>>N=C(N)C(=S)Cl  20.3 ± 2.0
NC1=C(Cl)SN1>>[NH-]C1=C(Cl)S[NH2+]1  67.5 ± 0.4
NC1=C(Cl)SN1>>N/C(Cl)=C1\NS1  80.5 ± 0.5